Easiest reactions found, calculated (electronic energies, gas phase; closed-shell steps only)

Reactions of CC(=O)OCOCOCC1CC1
- C=C(C)COCOCOC(C)=O: activation energy 295 ± 9 kJ/mol, ΔE -39 ± 2 kJ/mol
- C/C=C/COCOCOC(C)=O: activation energy 313 ± 9 kJ/mol, ΔE -29 ± 2 kJ/mol